Computed reactions, easiest found (electronic energies, gas phase; relative to separate molecules; closed-shell steps only; machine-learned potential)

Start: C=CCC1=CC1.CC(=O)O
1. C=CC[C@@H]1C[C@H]1OC(C)=O; activation energy 1.21 ± 0.02 eV, ΔE = -1.60 ± 0.02 eV
2. CC(=O)OC(C)CC1=CC1; activation energy 1.38 ± 0.02 eV, ΔE = -0.83 ± 0.02 eV
3. C=C/C=C1/CC1C(C)(O)O; activation energy 1.62 ± 0.02 eV, ΔE = -0.81 ± 0.02 eV
4. CC(O)(O)C/C=C\C1=CC1; activation energy 1.75 ± 0.02 eV, ΔE = -0.21 ± 0.02 eV
5. C=C(O)OC(C)CC1=CC1; activation energy 2.01 ± 0.02 eV, ΔE = +0.33 ± 0.02 eV
6. C=CCC1(OC(C)O)C=C1; activation energy 2.08 ± 0.02 eV, ΔE = +0.38 ± 0.02 eV
7. CC(=O)OCCCC1=CC1; activation energy 2.39 ± 0.02 eV, ΔE = -0.70 ± 0.02 eV

* * *

Start: C[C@@H]1[C@H]2OCC[C@@]12C
1. CCC1OCC=C1C; activation energy 2.98 ± 0.02 eV, ΔE = -0.57 ± 0.01 eV

* * *

Start: CC(C)C1=CC1.c1ccncc1
1. CC(C)[C@@]12C[C@@H]1[C@H]1C=C[C@@H]2C=N1; activation energy 0.93 ± 0.04 eV, ΔE = -1.09 ± 0.04 eV